Lowest calculated barriers found (gas phase, electronic energies; products apart, ions in contact; closed-shell steps only; from a machine-learned potential)

From CC(O)C(=O)N1CO1

| product | barrier (kcal/mol) | reaction energy (kcal/mol) | kind |
|---|---|---|---|
| C=O.CC(O)N=C=O | 34.7 ± 0.6 | -40.6 ± 0.6 | loss of formaldehyde |
| CC(O)C(=O)NC=O | 34.8 ± 2.1 | -74.1 ± 0.6 |  |
| CC(O)C1=NOCO1 | 38.5 ± 0.6 | -15.9 ± 0.6 | [1,3] shift of a group |
| C[C@H]1O[C@]1(O)N1CO1 | 57.7 ± 0.6 | 20.4 ± 0.6 |  |
| C=CC(=O)N1CO1.O | 73.1 ± 0.6 | 15.0 ± 0.6 | loss of water |

From C/N=C(/N)c1cc[nH]c1

| product | barrier (kcal/mol) | reaction energy (kcal/mol) | kind |
|---|---|---|---|
| CNC(=N)c1cc[nH]c1 | 43.5 ± 0.6 | -2.5 ± 0.6 | [1,3] hydrogen shift |

From NCN1C=NOCO1

| product | barrier (kcal/mol) | reaction energy (kcal/mol) | kind |
|---|---|---|---|
| C=O.NC/N=C/N=O | 32.9 ± 0.6 | 11.9 ± 0.6 | retro-[4+2] cycloaddition |
| C1=NOCON1.C=N | 41.3 ± 0.6 | 24.5 ± 0.6 |  |
| NC/N=C/NOC=O | 56.5 ± 0.7 | -39.2 ± 0.6 |  |
| N=CN(CN)OC=O | 58.0 ± 2.1 | -40.2 ± 0.6 |  |
| N/C=N/C=N\OCO | 64.8 ± 0.6 | -39.6 ± 0.6 |  |

From CCC(N)C(=O)C(C)C

| product | barrier (kcal/mol) | reaction energy (kcal/mol) | kind |
|---|---|---|---|
| CC.CC(C)C(=O)C=N | 107.8 ± 0.7 | 20.1 ± 0.6 | loss of ethane |

From CC/C=C(\NCCN)OC

| product | barrier (kcal/mol) | reaction energy (kcal/mol) | kind |
|---|---|---|---|
| C=N.CC/C=C(\NC)OC | 109.1 ± 0.7 | 23.4 ± 0.7 |  |

From CC1(Cl)NCNC=C1Cl

| product | barrier (kcal/mol) | reaction energy (kcal/mol) | kind |
|---|---|---|---|
| CC1=C(Cl)C=[NH+]CN1.[Cl-] | 12.3 ± 0.6 | -0.5 ± 0.7 | dissociation |
| CC1=NCNC=C1Cl.Cl | 12.9 ± 0.6 | 9.8 ± 0.7 | loss of hydrogen chloride |
| C/C(NCCl)=C(\Cl)C=N | 45.4 ± 0.7 | 9.3 ± 0.7 |  |
| C/C(Cl)=C(/Cl)C=N.C=N | 60.3 ± 0.7 | 34.7 ± 0.7 | retro-[4+2] cycloaddition |
| C=NC(C)(Cl)/C(Cl)=C\N | 61.0 ± 0.6 | 14.4 ± 0.7 |  |
| C=N[C@](C)(Cl)[C@H](Cl)C=N | 68.6 ± 0.6 | 13.3 ± 0.7 |  |